Computed reactant, transition state and product (gas phase, no zero-point energy; ±0.6 kcal/mol)

NC#CC1(S)C[SiH2]C1 → N[C]C1SC12C[SiH2]C2

Reactant (Å):
N 2.27 -2.54 -1.41
C 1.37 -1.70 -0.85
C 0.60 -0.95 -0.29
C -0.29 -0.02 0.39
S -0.82 -0.71 2.00
C -1.62 0.33 -0.35
Si -1.47 2.07 0.37
C 0.28 1.42 0.58
H 2.52 -2.30 -2.36
H 1.99 -3.51 -1.36
H 0.39 -0.70 2.57
H -2.45 -0.34 -0.14
H -1.44 0.34 -1.42
H -2.24 2.35 1.59
H -1.66 3.20 -0.57
H 0.89 1.68 -0.29
H 0.87 1.57 1.48

Transition state (Å), 44 kcal/mol above it:
N 1.50 -2.89 -1.13
C 1.24 -1.65 -0.81
C 0.87 -0.81 0.09
C -0.13 0.21 0.41
S -0.47 -0.65 2.02
C -1.38 0.42 -0.48
Si -1.48 2.14 0.27
C 0.32 1.69 0.60
H 2.14 -3.11 -1.88
H 1.05 -3.65 -0.66
H 1.09 -1.11 1.29
H -2.15 -0.34 -0.37
H -1.08 0.49 -1.53
H -2.35 2.25 1.46
H -1.75 3.29 -0.63
H 0.94 2.00 -0.24
H 0.83 1.89 1.54

Product (Å), at +5 kcal/mol:
N 0.42 -2.75 -0.76
C 1.24 -1.75 -0.86
C 1.19 -0.85 0.31
C 0.15 0.20 0.35
S -0.09 -1.03 1.67
C -0.96 0.36 -0.71
Si -1.31 2.03 0.10
C 0.42 1.66 0.76
H 0.33 -3.41 -1.52
H -0.17 -2.88 0.06
H 2.16 -0.56 0.70
H -1.69 -0.43 -0.75
H -0.51 0.49 -1.70
H -2.37 1.99 1.13
H -1.50 3.21 -0.76
H 1.19 2.09 0.12
H 0.69 1.80 1.80

Bond lengths, start to saddle to product (Å; atoms in order): S5–H11 1.34, 1.78, 2.49; C3–S5 2.71, 2.35, 1.88; C3–H11 2.87, 1.25, 1.08